Addition, calculated barrier and reaction energy (electronic energies, gas phase; relative to separate molecules; closed-shell steps only; from a machine-learned potential)

barrier, reaction energy in kcal/mol
CC(=O)Cl.CC(=O)O | CC(=O)OC(C)(O)Cl | 13.3 ± 0.6 | -3.2 ± 0.6
C/C(F)=C/S.CN/C=C/CF | CN[C@H](CCF)[C@](C)(F)C=S | 15.2 ± 0.8 | -16.4 ± 0.8
FC1=CP1.N/C=C(\O)PCl | N[C@H](C(=O)PCl)[C@H]1P[C@@H]1F | 25.6 ± 0.8 | -43.3 ± 0.7
C=CCCC(=O)Cl.C=P | C=CC/C=C(/Cl)OPC | 26.2 ± 0.6 | -14.7 ± 0.6
NN.Nc1ccc(CC(=O)Cl)cc1 | NNC(O)(Cl)Cc1ccc(N)cc1 | 28.7 ± 0.9 | -11.0 ± 0.9
CCCC(=O)Cl.CNC | CCCC(O)(Cl)N(C)C | 29.3 ± 0.7 | -5.1 ± 0.6
C=CC(=C)C.C=CCC(=O)Cl | C=C/C=C(/Cl)OC(C)C(=C)C | 34.4 ± 0.8 | 1.5 ± 0.8
CC(=O)Cl.Cl | CC(O)(Cl)Cl | 35.2 ± 0.4 | 0.2 ± 0.3
C=CO.O=C(Cl)CS | CC(O)SCC(=O)Cl | 35.6 ± 0.6 | -21.2 ± 0.6
C/C(N)=C/CS.CSCC#N | CSCC(=N)C(CS)C(C)=N | 38.4 ± 0.8 | -10.6 ± 0.8
CC(=O)O.O=C(Cl)CCF | CC(O)(O)O/C(Cl)=C\CF | 40.5 ± 0.7 | 20.4 ± 0.7
C=C(Br)C(=O)S.C=C(C)C(=O)Cl | C=C(CC(O)(S)C(=C)Br)C(=O)Cl | 42.3 ± 0.8 | -3.0 ± 0.8
C1=CCC=C1.O=C(Cl)CCF | O=C(Cl)[C@H](CF)[C@H]1C=CCC1 | 42.3 ± 0.8 | -19.6 ± 0.8
CC(=O)O.N#CCCC(=O)Cl | C=C(O)OC(O)(Cl)CCC#N | 43.5 ± 0.8 | 25.0 ± 0.8
C[Si](C)(C)CC(=O)Cl.O=CO | C[Si](C)(C)CC(O)(Cl)OC=O | 44.5 ± 0.8 | 5.3 ± 0.8
C=CCC(=O)Cl.FC[C@H]1C[C@H]1S | C=CC[C@](O)(Cl)S[C@@H]1C[C@@H]1CF | 47.8 ± 0.8 | -4.7 ± 0.8
C1=CCC=C1.O=C(Cl)CB(O)O | O=C(Cl)[C@H](B(O)O)[C@@H]1C=CCC1 | 48.4 ± 0.8 | -14.7 ± 0.8
CC#CCC(=O)Cl.c1c[nH]cn1 | C/C(=C\CC(=O)Cl)C1C=NC=N1 | 51.4 ± 0.8 | -19.2 ± 0.8
C=CO.CS(=O)CC(=O)Cl | [CH2-][S+](CC(=O)Cl)OC(C)O | 52.0 ± 0.7 | 5.5 ± 0.7
BrSC1CN1.N#CC1O[SiH2]1 | N=C([C@H]1O[SiH2]1)N1C[C@H]1SBr | 53.6 ± 0.7 | -15.1 ± 0.7
C=C/C=C/OC.O=C(Cl)CC1CO1 | COC/C=C\C[C@H](C(=O)Cl)[C@@H]1CO1 | 53.7 ± 0.9 | -14.2 ± 0.9
C=C(CF)ON.CNC1(S)CC1 | CNC1(SCC(CF)ON)CC1 | 57.8 ± 1.0 | -19.9 ± 0.8
O=C(Cl)CCl.O=[N+]([O-])O | O=C(Cl)C(Cl)ON(O)O | 60.2 ± 2.1 | 6.5 ± 0.6
Nc1ccccc1.O=C(Cl)CC1CC1 | NC1=CCC=C[C@H]1[C@H]1C[C@H]1CC(=O)Cl | 79.1 ± 1.0 | 10.9 ± 1.0
CS.O=C(Cl)CS | OC(Cl)(CS)CS | 81.3 ± 0.5 | -12.1 ± 0.5